Loss of hydrogen bromide, calculated reaction energy and barrier (gas phase, electronic energies; reactants and products apart; closed-shell steps only)

reaction energy, barrier in kcal/mol
C[C@@H](O)[C@@H](CBr)S[C@H](C)P>>Br.C=C(S[C@H](C)P)[C@@H](C)O  20.1 ± 0.7  59.3 ± 0.7
CC(=O)[C@]1([C@H](C)Br)CCN1Br>>Br.CC(=O)[C@]1([C@H](C)Br)CC=N1  -1.9 ± 0.8  52.2 ± 2.2
C=CNP.COC(=O)Br>>Br.C=CN=P.COC=O  23.7 ± 0.7  37.4 ± 0.7
C=C=N/C(C)=C(\O)CBr>>Br.C=C=NC(=C)C(=C)O  24.0 ± 0.6  42.7 ± 0.6
CC1=CN[C@H]([C@H](C)F)[C@]1(O)Br>>Br.CC1=CN[C@H]([C@H](C)F)C1=O  1.6 ± 0.8  7.0 ± 0.8
CC(Br)(CF)OCO>>Br.C/C(=C\F)OCO  24.0 ± 0.6  33.3 ± 0.6